Substituent effects on [R]C=C with hydroxyborane (addition), calculated (gas phase, electronic energies; relative to separate molecules; lowest routes found)

R = mercapto: BO.C=CS → OBCCS

| R | barrier (eV) | reaction energy (eV) |
|---|---|---|
| dimethylamino | 0.37 ± 0.02 | -1.23 ± 0.02 |
| chloromethyl | 0.54 ± 0.02 | -1.54 ± 0.02 |
| H | 0.57 ± 0.01 | -1.55 ± 0.01 |
| methoxy | 0.59 ± 0.02 | -1.30 ± 0.02 |
| carboxymethyl | 0.60 ± 0.02 | -1.50 ± 0.02 |
| mercapto | 0.68 ± 0.02 | -1.43 ± 0.02 |
| fluoro | 0.70 ± 0.02 | -1.53 ± 0.02 |
| isopropenyl | 0.72 ± 0.02 | -1.34 ± 0.02 |
| carbamoyl | 0.76 ± 0.02 | -1.66 ± 0.02 |
| nitro | 0.81 ± 0.02 | -1.70 ± 0.02 |
| formyl | 0.82 ± 0.02 | -1.48 ± 0.02 |